Computed reactions and their energies (gas phase, electronic energies; reactants and products apart; closed-shell steps only; machine-learned potential, ±0.6 kcal/mol)

CC(=O)CP.PC1=NCC1
  CC(O)(CP)N1CCC1=P   ΔE = -16 kcal/mol  (addition)
CCNC(C)(BN)NC
  CCN1[BH-](N)C1(C)[NH2+]C   ΔE = 25 kcal/mol
  CC/N=C(/C)BN.CN   ΔE = 11 kcal/mol  (loss of methylamine)
  C/N=C(/C)BN.CCN   ΔE = 11 kcal/mol
  CCNC(C)NCBN   ΔE = -2 kcal/mol
CC12CC[BH-]([NH2+]1)C2N=N
  CC12C=NN[BH-](CC1)[NH2+]2   ΔE = -35 kcal/mol  ([1,3] shift of a group)
  C[C@@]1(N)CC[BH2-][C@@H]1[N+]#N   ΔE = 12 kcal/mol
  C=C1CC[BH-](/C=N/N)[NH2+]1   ΔE = -7 kcal/mol
  CC[BH-]1[NH+]=C(C)C1N=N   ΔE = 8 kcal/mol